[R]CC(=N)N (loss of ammonia): calculated barriers against R (gas phase, no zero-point energy; products apart; closed-shell steps only; lowest routes found; from a machine-learned potential, ±0.5 kcal/mol)

R = tert-butyl: CC(C)(C)CC(=N)N → CC(C)(C)C=C=N.N

| R | barrier (kcal/mol) | reaction energy (kcal/mol) |
|---|---|---|
| 2-thienyl | 78.8 | 34.1 |
| aminomethyl | 80.3 | 37.2 |
| methoxymethyl | 81.7 | 36.8 |
| ethyl | 84.0 | 35.6 |
| tert-butyl | 84.8 | 34.9 |